Computed activation energies (gas phase, electronic energies; ±0.5 kcal/mol)

Reactant: CC(C)(C)C(C)(N)O
Product: CC(=O)C(C)(C)C.N
Barrier: 39.9 kcal/mol

Reactant: CC(C)(C)C(C)(N)O
Product: CC(=N)C(C)(C)C.O
Barrier: 52.2 kcal/mol

Reactant: CC(C)(C)C(C)(N)O
Product: C=C(O)C(C)(C)C.N
Barrier: 72.3 kcal/mol

Reactant: CC(C)(C)C(C)(N)O
Product: CC(C)C.CC(N)=O
Barrier: 77.9 kcal/mol

Reactant: CC(C)(C)C(C)(N)O
Product: CC(=N)O.CC(C)C
Barrier: 92.7 kcal/mol

Reactant: CC(N)(O)CCO
Product: CC(=O)CCO.N
Barrier: 37.1 kcal/mol

Reactant: CC(N)(O)CCO
Product: CC(=N)CCO.O
Barrier: 53.5 kcal/mol

Reactant: CC(N)(O)CCO
Product: C=CC(C)(N)O.O
Barrier: 69.7 kcal/mol

Reactant: CC(N)(O)CCO
Product: [CH2-]C([NH3+])(O)CCO
Barrier: 70.7 kcal/mol

Reactant: CC(N)(O)CCO
Product: CC(N)=O.CCO
Barrier: 75.7 kcal/mol

Reactant: CC(N)(O)CCO
Product: C.NC(=O)CCO
Barrier: 75.8 kcal/mol

Reactant: CC(N)(O)CCO
Product: CC(=N)O.CCO
Barrier: 94.8 kcal/mol